Computed barriers for different R in [R]N(CC=C)C(=O)O (loss of carbon dioxide) (gas phase, electronic energies; lowest routes found)

R = trifluoromethoxy: C=CCN(OC(F)(F)F)C(=O)O → C=CCNOC(F)(F)F.O=C=O

barrier, eV
C=CCN(OC)C(=O)O → C=CCNOC.O=C=O: 1.67 ± 0.03
C=CCN(C(=O)O)P(C)C → C=CCNP(C)C.O=C=O: 1.81 ± 0.03
C=CCN(OC(F)(F)F)C(=O)O → C=CCNOC(F)(F)F.O=C=O: 1.83 ± 0.04
C=CCN(C(=O)O)c1ccc(C)cc1 → C=CCNc1ccc(C)cc1.O=C=O: 1.87 ± 0.04
C=CCNC(=O)O → C=CCN.O=C=O: 1.90 ± 0.02
C=CCN(C(=O)O)N(C)C → C=CCNN(C)C.O=C=O: 1.91 ± 0.03
C=CCN([SiH3])C(=O)O → C=CCN[SiH3].O=C=O: 2.09 ± 0.02